Computed reactant, transition state and product (gas phase, no zero-point energy; from a machine-learned potential, ±0.02 eV)

CCC(N)N(S)CC → C/C=[N+](\[S-])C(N)CC.[H][H] (loss of hydrogen)

Reactant (Å):
C -1.955 1.205 0.028
C -0.842 1.084 1.056
C 0.546 0.974 0.437
N 1.519 0.678 1.485
N 0.593 -0.029 -0.630
S 1.980 0.096 -1.591
C 0.287 -1.403 -0.217
C -0.147 -2.261 -1.389
H -2.912 1.380 0.516
H -2.034 0.300 -0.572
H -1.764 2.032 -0.655
H -1.016 0.233 1.718
H -0.832 1.971 1.695
H 0.764 1.918 -0.072
H 1.260 1.131 2.351
H 2.436 1.020 1.231
H 2.922 -0.371 -0.737
H -0.523 -1.350 0.509
H 1.144 -1.849 0.299
H -1.038 -1.846 -1.858
H -0.372 -3.269 -1.044
H 0.638 -2.323 -2.140

Transition state (Å), 2.15 eV above it:
C -1.983 1.469 -0.145
C -1.000 1.145 0.969
C 0.430 1.005 0.479
N 1.309 0.669 1.584
N 0.551 -0.040 -0.563
S 1.801 0.153 -1.659
C 0.329 -1.326 -0.194
C 0.054 -2.374 -1.230
H -2.984 1.618 0.255
H -2.025 0.665 -0.876
H -1.691 2.378 -0.670
H -1.293 0.234 1.495
H -1.006 1.943 1.715
H 0.716 1.921 -0.045
H 1.225 1.365 2.312
H 2.272 0.678 1.266
H 2.404 -1.206 -0.562
H -0.193 -1.432 0.751
H 1.819 -1.643 0.002
H -0.936 -2.208 -1.663
H 0.067 -3.358 -0.769
H 0.790 -2.337 -2.028

Product (Å), at 1.08 eV:
C -1.901 1.713 -0.348
C -1.107 1.266 0.868
C 0.335 0.889 0.561
N 0.977 0.390 1.757
N 0.388 -0.178 -0.491
S 0.871 0.299 -2.045
C 0.058 -1.388 -0.158
C 0.066 -2.488 -1.144
H -2.908 2.004 -0.053
H -1.976 0.915 -1.085
H -1.426 2.562 -0.836
H -1.585 0.411 1.352
H -1.073 2.071 1.606
H 0.849 1.724 0.085
H 0.782 1.007 2.534
H 1.980 0.354 1.634
H 3.041 -1.009 -0.521
H -0.190 -1.542 0.882
H 3.242 -1.423 0.066
H -0.592 -2.246 -1.981
H -0.241 -3.422 -0.682
H 1.065 -2.588 -1.574

Bond lengths, start to saddle to product (Å; atoms in order): S6–H17 1.35, 1.85, 2.96; C7–H19 1.09, 1.54, 3.19; H17–H19 2.53, 0.92, 0.75


C=C(SC)C(C)CN → C/C=C(/C)SC.C=N

Reactant (Å):
C -0.810 -0.065 1.697
C -0.104 0.124 0.576
S 0.087 1.675 -0.229
C -0.830 2.777 0.849
C 0.592 -1.015 -0.132
C 2.111 -0.857 -0.128
C 0.080 -1.200 -1.568
N -1.357 -1.364 -1.723
H -0.879 -1.060 2.113
H -1.316 0.728 2.223
H -1.878 2.489 0.897
H -0.749 3.767 0.408
H -0.398 2.790 1.846
H 0.333 -1.918 0.430
H 2.580 -1.734 -0.575
H 2.414 0.018 -0.703
H 2.491 -0.742 0.885
H 0.575 -2.076 -1.991
H 0.388 -0.345 -2.173
H -1.685 -2.122 -1.138
H -1.831 -0.530 -1.400

Transition state (Å), 2.10 eV above it:
C -1.058 -0.175 1.278
C 0.212 0.127 0.706
S 0.662 1.735 0.196
C -0.755 2.732 0.674
C 0.913 -0.935 0.121
C 2.260 -0.759 -0.523
C -0.310 -1.238 -1.399
N -1.614 -1.233 -1.068
H -1.067 -1.084 1.873
H -1.628 0.625 1.731
H -1.659 2.386 0.180
H -0.525 3.741 0.339
H -0.889 2.738 1.753
H 0.759 -1.886 0.619
H 2.530 -1.652 -1.089
H 2.262 0.086 -1.212
H 3.039 -0.585 0.220
H 0.169 -2.179 -1.659
H 0.033 -0.382 -1.976
H -1.903 -2.169 -0.793
H -1.617 -0.554 0.196

Product (Å), at 0.79 eV:
C -0.780 -0.184 1.782
C 0.432 0.051 0.934
S 0.667 1.666 0.259
C -1.028 2.249 0.040
C 1.357 -0.898 0.728
C 2.586 -0.766 -0.113
C -0.826 -0.933 -1.997
N -2.014 -0.673 -1.621
H -0.740 -1.184 2.211
H -0.839 0.543 2.593
H -1.598 1.569 -0.589
H -0.938 3.215 -0.452
H -1.525 2.388 0.997
H 1.205 -1.844 1.236
H 2.768 -1.682 -0.674
H 2.496 0.061 -0.817
H 3.470 -0.583 0.499
H -0.506 -1.904 -2.375
H -0.076 -0.151 -1.940
H -2.607 -1.494 -1.725
H -1.691 -0.102 1.189

Changing bonds at start, saddle and product (Å; atoms numbered as listed): C5–C7 1.54, 1.97, 3.49; N8–H21 1.01, 1.44, 2.89; C1–H21 3.29, 1.28, 1.09